Calculated reaction energies (gas phase, no zero-point energy; products apart; from a machine-learned potential, ±3 kJ/mol)

From N#CC(=O)CCC(=O)S

| product | reaction energy (kJ/mol) | kind |
|---|---|---|
| N#CC(=O)CCC(O)=S | 8 | [1,3] hydrogen shift |
| N#CC1=CCC(O)(S)O1 | 49 |  |
| C#N.O=C1CCC(=O)S1 | -12 | loss of hydrogen cyanide |
| N#CC(=O)CC=C=O.S | 138 | loss of hydrogen sulfide |
| N#C/C(O)=C\CC(=O)S | 32 | [1,3] hydrogen shift |
| CCC(=O)C#N.O=C=S | -30 |  |